Lowest calculated barriers found (gas phase, no zero-point energy; products apart; ±0.6 kcal/mol)

Reactant: N#CCC(O)(Br)CN
Product: Br.N#C/C=C(/O)CN
Reaction energy: +16.7 kcal/mol
Barrier: 30.1 kcal/mol

Reactant: N#CCC(O)(Br)CN
Product: Br.N#CCC(=O)CN
Reaction energy: +16.3 kcal/mol
Barrier: 34.5 kcal/mol

Reactant: N#CCC(O)(Br)CN
Product: C=C=N.NCC(=O)Br
Reaction energy: +37.4 kcal/mol
Barrier: 54.2 kcal/mol

Reactant: N#CCC(O)(Br)CN
Product: N#CC(O)(CN)CBr
Reaction energy: +8.4 kcal/mol
Barrier: 66.7 kcal/mol

Reactant: N#CCC(O)(Br)CN
Product: N=C1CC(O)(Br)CN1
Reaction energy: +0.1 kcal/mol
Barrier: 71.0 kcal/mol

Reactant: N#CCC(O)(Br)CN
Product: N#C/C=C(/Br)CN.O
Reaction energy: +21.4 kcal/mol
Barrier: 72.0 kcal/mol